Calculated reactions, lowest barriers found (gas phase, electronic energies; relative to separate molecules)

reaction, reaction energy, barrier (kcal/mol)
BrCc1cccs1.c1cc[nH]c1>>BrCC1=C[C@H]2[C@@H](S1)[C@@H]1C=C[C@H]2N1  12.0 ± 0.8  34.4 ± 0.8
BrCc1cccs1.c1cc[nH]c1>>Br/C=C1/SC=C[C@H]1[C@@H]1C=CNC1  20.0 ± 0.8  51.0 ± 0.9
BrCc1cccs1.c1cc[nH]c1>>BrC[C@H]1SC=C[C@@H]1[C@H]1C=CN=C1  12.0 ± 0.8  52.5 ± 0.8
BrCc1cccs1.c1cc[nH]c1>>BrC[C@H]1SC=C[C@@H]1[C@@H]1C=CN=C1  11.0 ± 0.8  54.1 ± 0.9
BrCc1cccs1.c1cc[nH]c1>>BrC[C@]1([C@@H]2C=CN=C2)CC=CS1  13.7 ± 0.8  55.7 ± 0.8
BrCc1cccs1.c1cc[nH]c1>>BrCc1sccc1C1C=CCN1  3.1 ± 0.8  59.5 ± 0.8
BrCc1cccs1.c1cc[nH]c1>>BrCc1sccc1C1C=CNC1  -0.5 ± 0.8  90.0 ± 2.2